Calculated reaction energies (gas phase, electronic energies; products apart; ±0.6 kcal/mol)

C[CH2:1][S:2][P:3](C)C#[C:4]F>>C[CH:1]=[S:2].C[P:3]=C=[CH:4]F
broken C1–H5, S2–P3; formed C4–H5
ΔE = 22 kcal/mol

CP(C#[C:2]F)SC[CH3:1]>>CP1#C[CH:2](F)[CH2:1]CS1
broken C1–H3; formed C1–C2, C2–H3
ΔE = 8 kcal/mol